Computed reactions and barriers (gas phase, electronic energies; products apart, ions in contact; machine-learned potential)

C[C:1]1([F:2])[CH2:3][P:4]1[OH:5] → C[C:1](=[CH2:3])[P:4]=[O:5].[FH:2] (loss of hydrogen fluoride): broken C1-F2, C3-P4, O5-H6; formed F2-H6; barrier 162 ± 2 kJ/mol, reaction energy 12 ± 2 kJ/mol

O[P:3]1C[C:2]1(F)[CH3:1] → O[PH:3]C[C:2](F)=[CH2:1] (rearrangement): broken C1-H4, C2-P3; formed P3-H4; barrier 225 ± 2 kJ/mol, reaction energy 7 ± 2 kJ/mol

CC1(F)[CH2:1][P:2]1[OH:3] → CC(F)([CH3:1])[P:2]=[O:3] (rearrangement): broken C1-P2, O3-H4; formed C1-H4; barrier 246 ± 9 kJ/mol, reaction energy -25 ± 2 kJ/mol

CC1(F)[CH2:1][P:2]1[OH:3] → CC1(F)[CH:1]=[P:2]1.[OH2:3] (loss of water): broken C1-H4, P2-O3; formed O3-H4; barrier 258 ± 2 kJ/mol, reaction energy 156 ± 2 kJ/mol

C[C:1]1([F:2])P(O)[CH2:3]1 → C[C:1]1=[CH:3]P1O.[FH:2] (loss of hydrogen fluoride): broken C1-F2, C3-H4; formed F2-H4; barrier 267 ± 2 kJ/mol, reaction energy 66 ± 2 kJ/mol

OP1C[C:2]1([CH3:1])[F:3] → OP1C[C:2]1=[CH2:1].[FH:3] (loss of hydrogen fluoride): broken C1-H4, C2-F3; formed F3-H4; barrier 276 ± 2 kJ/mol, reaction energy 91 ± 2 kJ/mol

---

C[CH:1](C)/[CH:2]=[O+]/C(F)(F)F → C[C+:1](C)[CH2:2]OC(F)(F)F ([1,2] hydrogen shift): broken C1-H3; formed C2-H3; barrier 39 ± 3 kJ/mol, reaction energy 11 ± 3 kJ/mol

C[CH:1]([CH3:2])/[CH:3]=[O+:4]/C(F)(F)F → C[CH:1]1[CH2:2][CH2:3][O+:4]1C(F)(F)F (rearrangement): broken C1-C3, C2-H5; formed C1-O4, C2-C3, C3-H5; barrier 114 ± 3 kJ/mol, reaction energy 25 ± 3 kJ/mol

CC(C)/[CH:1]=[O+:2]/[C:3](F)(F)[F:4] → CC(C)[CH+:1][F:4].F[C:3](F)=[O:2] (fragmentation): broken C1-O2, C3-F4; formed C1-F4; barrier 157 ± 3 kJ/mol, reaction energy 46 ± 3 kJ/mol